Computed reactant, transition state and product (gas phase, electronic energies; from a machine-learned potential, ±0.019 eV)

Cl[C@]12O[C@H]1SS2 → O=CC(Cl)=S=S

Reactant (Å):
Cl 1.142 -1.824 0.781
C 0.227 -0.392 0.519
O -1.128 -0.532 0.200
C -0.290 0.211 -0.702
S -0.169 1.951 -0.278
S 0.599 1.083 1.496
H -0.237 -0.137 -1.722

Transition state (Å), 0.87 eV above it:
Cl 0.895 -1.829 1.057
C 0.453 -0.315 0.467
O -1.493 -0.355 0.266
C -0.553 -0.047 -0.570
S -0.036 1.954 -0.554
S 1.053 1.152 1.025
H -0.548 -0.365 -1.611

Product (Å), at -0.71 eV:
Cl 0.864 -1.584 1.435
C 0.367 -0.286 0.453
O -1.489 -1.483 -0.361
C -0.848 -0.458 -0.368
S 0.691 2.511 -0.619
S 1.305 1.083 0.515
H -1.120 0.413 -0.974

Changing bonds at start, saddle and product (Å; atoms numbered as listed): C2-O3 1.40, 1.96, 2.35; C4-S5 1.79, 2.07, 3.35